[1,2] shift of a group: 6 computed examples (gas phase, electronic energies; closed-shell steps only; from a machine-learned potential)

reaction energy, barrier in kJ/mol
C[N+](=O)[O-] → CON=O: 15 ± 1, 288 ± 1
O=[N+]([O-])C[SiH3] → O=NOC[SiH3]: 22 ± 1, 279 ± 2
CN(C)C[N+](=O)[O-] → CN(C)CON=O: 0 ± 2, 138 ± 2
O=[N+]([O-])CC1CO1 → O=NOCC1CO1: 6 ± 2, 271 ± 2
CC(C)(C)C[N+](=O)[O-] → CC(C)(C)CON=O: 9 ± 2, 272 ± 2
O=[N+]([O-])CB(O)O → O=NOCB(O)O: 25 ± 2, 294 ± 2